Computed reactions and their energies (gas phase, no zero-point energy; products apart; closed-shell steps only; machine-learned potential, ±0.7 kcal/mol)

Start: C[C@H]1[C@@H]2C(=O)[C@@]1(O)SC[C@H]2Cl
→ C[C@@H]1C(=O)C(=O)[C@@H]1[C@H](Cl)CS: reaction energy 8 kcal/mol
→ CC[C@@H]1C(=O)C(=O)SC[C@H]1Cl: reaction energy -15 kcal/mol

Start: C=C[C@H](C=N)[C@H](S)N(C)C
→ C=C/C=C/N.CN(C)C=S: reaction energy -1 kcal/mol
→ C=C[C@H](C=N)[C@H]([S-])[NH+](C)C: reaction energy 10 kcal/mol  ([1,3] hydrogen shift)
→ C/C=C/C=N.CN(C)C=S: reaction energy -3 kcal/mol

Start: [BH3-][O+]=S(=O)(Cl)CCC=C
→ O=S1(=[O+][BH2-]Cl)CCCC1: reaction energy -59 kcal/mol